Computed reactions, easiest found (gas phase, electronic energies; reactants and products apart; closed-shell steps only)

Start: NCC(=S)CBr.OC1CCOP1

| product | reaction energy (kcal/mol) | barrier (kcal/mol) |
|---|---|---|
| NC[C@@](S)(CBr)[C@]1(O)CCOP1 | -21.7 ± 0.8 | 52.6 ± 0.9 |
| NC[C@@H](CBr)SO[C@@H]1CCOP1 | -4.4 ± 0.8 | 52.7 ± 0.9 |


Start: NC1CCS1.NOC1=CCP1

| product | reaction energy (kcal/mol) | barrier (kcal/mol) |
|---|---|---|
| NO[C@@]1(N[C@@H]2CCS2)CCP1 | -25.7 ± 0.8 | 59.0 ± 0.8 |


Start: CNC(SC)C(=O)CCl

| product | reaction energy (kcal/mol) | barrier (kcal/mol) |
|---|---|---|
| C[NH+](C)C([S-])C(=O)CCl | +12.9 ± 0.6 | 65.3 ± 0.7 |
| CN[C]C(O)(CCl)SC | +32.7 ± 0.6 | 72.7 ± 0.6 |
| C/N=C\SC.O=CCCl | +21.3 ± 0.6 | 76.3 ± 0.7 |
| C/N=C/SC.O=CCCl | +19.4 ± 0.6 | 88.5 ± 0.6 |


Start: CC(C)C(C)O[SiH3]

| product | reaction energy (kcal/mol) | barrier (kcal/mol) |
|---|---|---|
| C=CC(C)C.O[SiH3] | +16.9 ± 0.5 | 64.8 ± 0.5 |
| CC=C(C)C.O[SiH3] | +13.8 ± 0.5 | 66.0 ± 0.5 |
| C[C@@H]1C[SiH2]O[C@H]1C.[H][H] | +11.2 ± 0.5 | 71.0 ± 0.5 |
| CCC(C)C.O=[SiH2] | +27.9 ± 0.5 | 84.1 ± 0.5 |
| C=CC.CCO[SiH3] | +27.2 ± 0.5 | 89.4 ± 2.1 |
| C.CC(C)/C=[O+]/[SiH2-] | +67.5 ± 0.5 | 93.6 ± 0.5 |
| C=CO[SiH3].CCC | +25.0 ± 0.5 | 115.3 ± 0.5 |


Start: N#CC[C@@H]1CS[C@]1(F)N=C=S

| product | reaction energy (kcal/mol) | barrier (kcal/mol) |
|---|---|---|
| N#CCC(C=S)/C(F)=N\C=S | +19.7 ± 0.8 | 60.5 ± 2.2 |
| N#C/C=C\CS/C(F)=N\C=S | +18.0 ± 0.8 | 62.5 ± 0.8 |
| C=CCC#N.FC(=S)N=C=S | +24.1 ± 0.8 | 68.1 ± 2.1 |
| F[C@@]12NC(=S)N=C=C[C@@H]1CS2 | +34.9 ± 0.8 | 73.5 ± 0.8 |


Start: C[SiH2]S[C@@]1(N)C=C[C@H]1Cl

| product | reaction energy (kcal/mol) | barrier (kcal/mol) |
|---|---|---|
| C[SiH2]S/C(N)=C\C=C\Cl | -15.3 ± 0.6 | 24.4 ± 0.6 |
| C[SiH2]S/C(N)=C/C=C\Cl | -16.1 ± 0.6 | 41.1 ± 0.6 |
| C=CC(Cl)C(=N)S[SiH2]C | -15.5 ± 0.6 | 68.8 ± 0.6 |


Start: CCC[C@@](N)(NC)[C@@H](C)N

| product | reaction energy (kcal/mol) | barrier (kcal/mol) |
|---|---|---|
| CCCC(=N)C(C)N.CN | +12.6 ± 0.7 | 55.7 ± 0.7 |
| CCC/C(=N\C)C(C)N.N | +9.3 ± 0.7 | 57.9 ± 0.7 |
| CC/C=C(/NC)C(C)N.N | +12.4 ± 0.7 | 68.8 ± 0.7 |
| CCC/C(NC)=C(/C)N.N | +12.7 ± 0.7 | 81.6 ± 0.8 |
| CC/C=C(\N)NC.CCN | +17.1 ± 0.7 | 94.0 ± 0.7 |


Start: C=C1C=CC1(O)F

| product | reaction energy (kcal/mol) | barrier (kcal/mol) |
|---|---|---|
| C=C1C=CC1=O.F | +2.7 ± 0.5 | 39.9 ± 0.5 |
| C=C=C/C=C(\O)F | +1.3 ± 0.5 | 45.1 ± 0.5 |
| C=CC(=C)C(=O)F | -30.2 ± 0.5 | 61.8 ± 2.1 |
| OC1=CC=C1CF | +39.2 ± 0.5 | 76.9 ± 0.5 |
| C=C1C[C@@H]2O[C@]12F | +19.6 ± 0.5 | 84.2 ± 0.5 |


Start: C=C1CN[Si@@]1(N)[C@@H](C)O

| product | reaction energy (kcal/mol) | barrier (kcal/mol) |
|---|---|---|
| C=C[Si]1(N)NCC1=C.O | +10.3 ± 0.6 | 67.6 ± 0.6 |
| C[C@@H](O)[Si@]1(N)N2C[C@@]21C | +31.6 ± 0.6 | 87.8 ± 0.7 |
| C.C=C1CN[Si]1(N)C=O | +14.8 ± 0.6 | 88.1 ± 2.1 |


Start: C[C@@H]1N[C@H]1N(C)C

| product | reaction energy (kcal/mol) | barrier (kcal/mol) |
|---|---|---|
| CC(=N)CN(C)C | -16.5 ± 0.5 | 55.2 ± 0.5 |
| CC1C=N1.CNC | +32.0 ± 0.5 | 55.4 ± 0.5 |
| CC(C=N)N(C)C | -11.0 ± 0.5 | 60.0 ± 0.5 |
| C[C-]1[NH2+]C1N(C)C | +50.0 ± 0.5 | 63.7 ± 0.5 |
| C=CC(N)N(C)C | -7.0 ± 0.5 | 72.5 ± 0.5 |
| C/C=N/CN(C)C | -8.7 ± 0.5 | 73.0 ± 0.5 |
| C/N=C/C(C)NC | -13.1 ± 0.5 | 78.2 ± 0.5 |


Start: CC1(Cl)C=C(Cl)C=CO1

| product | reaction energy (kcal/mol) | barrier (kcal/mol) |
|---|---|---|
| CC1=CC(Cl)=CC(Cl)O1 | -1.5 ± 0.6 | 20.2 ± 0.6 |
| C=C1C=C(Cl)C=CO1.Cl | +16.5 ± 0.6 | 27.5 ± 0.7 |
| C/C(Cl)=C/C(Cl)=C\C=O | +9.5 ± 0.7 | 30.0 ± 0.7 |
| ClC1=CCO[C@@]2(Cl)C[C@@H]12 | +20.2 ± 0.6 | 72.2 ± 0.7 |
| CC1C=C(Cl)C=C(Cl)O1 | +5.6 ± 0.6 | 72.6 ± 0.7 |


Start: CC1=CNC(C)=C(N)O1

| product | reaction energy (kcal/mol) | barrier (kcal/mol) |
|---|---|---|
| CC(=C=N)N/C=C(/C)O | +20.6 ± 0.6 | 65.3 ± 0.6 |
| C=C=CN/C(C)=C(/N)O | +25.5 ± 0.6 | 78.3 ± 0.6 |
| C=C1NC[C@@]2(C)O[C@@]12N | +6.2 ± 0.6 | 86.9 ± 0.6 |